Addition, calculated (gas phase, no zero-point energy; relative to separate molecules; closed-shell steps only; from a machine-learned potential, ±0.8 kcal/mol)

barrier, reaction energy in kcal/mol
N=C1C=CC1Br.OCC1NC1=S → N=C1[C@H](SC2=N[C@H]2CO)C[C@H]1Br: 30.3, -21.6
FCC1(S)CC1.N=C/C(Br)=C/S → N=C[C@H](Br)[C@@H](S)SC1(CF)CC1: 47.9, -16.2
C1=C2CN2CC1.CC(=S)CC=O → C=C(CC=O)S[C@H]1CCN2C[C@H]12: 14.3, -50.8
CCSCCF.O=C(O)Br → CCSC(CF)C(O)(O)Br: 81.9, -2.7
N=C1C=CC1Br.OCC1NC1=S → N=C1[C@H](OC[C@H]2NC2=S)C[C@H]1Br: 57.6, -18.9
BC#C.Cc1ccc(F)o1 → C#CB[C@H]1C=C(F)O[C@@H]1C: 3.6, -17.7
N=C(P)CPCl.Nc1on(F)osc1N → N=C1SON(F)O[C@]1(N)[C@@](N)(P)CPCl: 23.7, -16.6
Cc1oo[nH]oc1S.NCC=S → Cc1oo[nH]oc1SC(S)CN: 28.8, -24.5
OC1=NSCC1.S=c1occs1 → SC1(OC2=NSCC2)OC=CS1: 37.8, 6.1
CC(=O)N1SS1.NC#CC=S → CC(O)(C(=C=N)C=S)N1SS1: 23.5, -24.4
CC(=O)C(C)=O.NNC1OCO1 → CC(=O)C(C)(O)NNC1OCO1: 30.6, -14.0